Computed reactant, transition state and product (gas phase, electronic energies; machine-learned potential, ±0.7 kcal/mol)

CC[C@@](C)(Cl)[C@H](C)C(O)O → CC[C@@](C)(Cl)[C@H](C)C=O.O (loss of water)

Start (Å)
C 0.060 1.942 1.642
C 0.692 1.622 0.297
C 0.968 0.140 0.018
C 1.544 -0.009 -1.381
Cl 2.304 -0.321 1.181
C -0.214 -0.825 0.284
C 0.190 -2.299 0.237
C -1.382 -0.644 -0.691
O -2.451 -1.505 -0.391
O -1.825 0.690 -0.669
H -0.964 1.578 1.696
H 0.632 1.507 2.460
H 0.032 3.021 1.790
H 1.653 2.130 0.213
H 0.056 1.993 -0.503
H 0.804 0.314 -2.115
H 1.830 -1.035 -1.594
H 2.424 0.621 -1.486
H -0.593 -0.598 1.284
H 0.505 -2.588 -0.766
H 1.005 -2.505 0.921
H -0.658 -2.925 0.502
H -1.079 -0.936 -1.699
H -2.734 -1.311 0.507
H -2.589 0.736 -1.249

Saddle point (Å), 47 kcal/mol above the start
C 0.100 1.879 1.639
C 0.641 1.546 0.258
C 0.980 0.074 0.003
C 1.518 -0.084 -1.411
Cl 2.367 -0.315 1.122
C -0.160 -0.907 0.339
C 0.250 -2.385 0.279
C -1.365 -0.827 -0.576
O -2.434 -1.497 -0.234
O -2.173 0.673 -0.331
H -0.887 1.452 1.797
H 0.770 1.516 2.418
H 0.013 2.959 1.751
H 1.556 2.112 0.075
H -0.077 1.857 -0.501
H 0.758 0.204 -2.137
H 1.828 -1.107 -1.614
H 2.379 0.568 -1.549
H -0.517 -0.696 1.348
H 0.536 -2.681 -0.731
H 1.088 -2.574 0.942
H -0.596 -2.997 0.582
H -1.121 -0.765 -1.646
H -2.850 -0.266 -0.151
H -2.396 1.061 -1.187

Product (Å), 2 kcal/mol from the start
C -0.050 1.452 1.947
C 0.578 1.297 0.569
C 1.084 -0.103 0.218
C 1.671 -0.101 -1.184
Cl 2.441 -0.511 1.354
C -0.007 -1.177 0.428
C 0.399 -2.575 -0.037
C -1.249 -0.767 -0.319
O -2.309 -0.514 0.211
O -2.480 1.541 -1.763
H -0.975 0.885 2.036
H 0.636 1.125 2.726
H -0.288 2.499 2.125
H 1.422 1.981 0.466
H -0.147 1.578 -0.202
H 0.892 0.121 -1.916
H 2.127 -1.057 -1.430
H 2.433 0.671 -1.256
H -0.260 -1.198 1.486
H 0.488 -2.625 -1.122
H 1.355 -2.854 0.400
H -0.348 -3.303 0.274
H -1.158 -0.703 -1.416
H -2.882 0.972 -1.097
H -3.162 2.166 -2.011

Changing bonds at start, saddle and product (Å; atoms numbered as listed): C8–O10 1.41, 1.72, 2.99; O9–H24 0.96, 1.30, 2.06; O10–H24 2.49, 1.17, 0.96


CS(=O)(=O)C/C=C(\[O-])O → C=CC(=O)O.CS(=O)[O-] (dissociation)

Start (Å)
C -0.949 0.436 -1.123
C -0.584 0.131 0.269
C -0.399 1.566 -1.700
O 0.372 2.415 -1.203
S 0.446 -1.333 0.468
C 0.900 -1.253 2.191
O -0.371 -2.516 0.319
O 1.671 -1.248 -0.283
H -1.606 -0.209 -1.683
H 0.014 0.957 0.666
H -1.418 -0.088 0.947
H 1.490 -2.143 2.395
H 1.489 -0.355 2.358
H -0.003 -1.249 2.798
O -0.794 1.793 -3.026
H -0.313 2.601 -3.228

Saddle point (Å), 8 kcal/mol above the start
C -1.162 0.638 -1.130
C -0.878 0.338 0.187
C -0.480 1.699 -1.792
O 0.348 2.479 -1.337
S 0.625 -1.418 0.540
C 1.097 -1.347 2.291
O -0.164 -2.661 0.460
O 1.907 -1.432 -0.175
H -1.844 0.034 -1.708
H -0.291 1.055 0.747
H -1.573 -0.266 0.754
H 1.661 -2.259 2.490
H 1.713 -0.467 2.460
H 0.194 -1.319 2.899
O -0.869 1.844 -3.110
H -0.340 2.590 -3.413

Product (Å), -2 kcal/mol from the start
C -1.194 0.992 -1.625
C -0.513 1.014 -0.477
C -1.669 2.234 -2.251
O -1.525 3.364 -1.847
S 1.881 -1.547 1.306
C 1.668 -2.230 2.988
O 0.464 -1.621 0.809
O 2.761 -2.581 0.689
H -1.411 0.070 -2.142
H -0.319 1.970 -0.006
H -0.150 0.100 -0.006
H 1.255 -3.230 2.851
H 2.639 -2.278 3.481
H 0.976 -1.601 3.547
O -2.334 1.989 -3.413
H -2.589 2.860 -3.741

Changing bonds at start, saddle and product (Å; atoms numbered as listed): C2–S5 1.80, 2.34, 3.93


O[C@]1(C=S)[C@H]2OCC[C@H]21 → OC(=C=S)C1CCOC1

Start (Å)
O 1.322 2.094 0.659
C 0.808 0.834 0.405
C 1.340 -0.270 1.177
S 2.517 -0.094 2.283
C -0.651 0.881 -0.055
C -1.506 -0.366 0.013
C -0.799 -1.364 -0.924
O 0.293 -0.680 -1.556
C 0.399 0.613 -1.062
H 2.047 1.962 1.291
H 0.931 -1.252 0.967
H -1.097 1.858 0.047
H -2.501 -0.127 -0.355
H -1.606 -0.763 1.022
H -1.458 -1.737 -1.705
H -0.398 -2.219 -0.379
H 0.772 1.342 -1.765

Saddle point (Å), 29 kcal/mol above the start
O 0.245 1.633 1.968
C 0.626 0.880 0.905
C 1.774 0.184 0.781
S 3.161 -0.003 1.671
C -0.299 0.811 -0.259
C -1.511 -0.129 -0.109
C -0.979 -1.438 -0.671
O -0.017 -1.031 -1.689
C 0.503 0.125 -1.321
H 0.998 1.669 2.569
H 1.693 -0.339 -0.267
H -0.591 1.815 -0.577
H -2.349 0.225 -0.707
H -1.824 -0.221 0.927
H -1.715 -2.056 -1.172
H -0.434 -2.023 0.069
H 1.132 0.609 -2.055

Product (Å), 1 kcal/mol from the start
O -0.078 1.691 1.936
C 0.627 0.931 1.026
C 1.813 0.425 1.311
S 3.217 -0.147 1.695
C -0.116 0.750 -0.260
C -1.365 -0.140 -0.074
C -0.915 -1.451 -0.696
O -0.137 -1.051 -1.812
C 0.686 0.007 -1.350
H 0.431 1.773 2.746
H 1.617 -0.398 -0.941
H -0.407 1.745 -0.595
H -2.200 0.268 -0.640
H -1.659 -0.225 0.970
H -1.726 -2.076 -1.060
H -0.303 -2.028 0.007
H 0.928 0.639 -2.200

Changing bonds at start, saddle and product (Å; atoms numbered as listed): C2–C9 1.54, 2.35, 2.55; C3–H11 1.08, 1.17, 2.41; C9–H11 2.81, 1.66, 1.09